Computed reactions and their energies (gas phase, electronic energies; relative to the pair in contact; products in contact; closed-shell steps only; machine-learned potential)

From CSC(=O)CCC#N.[Br-]
- CSC(=O)CCBr.[C-]#N: ΔE +175 ± 3 kJ/mol
- CBr.N#CCCC(=O)[S-]: ΔE +72 ± 3 kJ/mol

* * *

From C=C[O-].COCCC(=O)SC
- C=COC([O-])(CCOC)SC: ΔE -9 ± 3 kJ/mol
- C=CO.COC/C=C(\[O-])SC: ΔE -2 ± 3 kJ/mol
- CC=O.COC/C=C(\[O-])SC: ΔE -32 ± 3 kJ/mol
- C=COC.COCCC(=O)[S-]: ΔE -45 ± 3 kJ/mol

* * *

From CSC(=O)CCc1ccccc1.[Cl-]
- CCl.O=C([S-])CCc1ccccc1: ΔE +44 ± 4 kJ/mol
- C=C([O-])SC.ClCc1ccccc1: ΔE +155 ± 4 kJ/mol
- CSC([O-])(CCCl)c1ccccc1: ΔE +118 ± 4 kJ/mol

* * *

From CSC(=O)CCl.O=[N+]=O
- CS(=O)C(=O)CCl.N#[O+]: ΔE -168 ± 9 kJ/mol
- CS/C(=C/Cl)O[N+](=O)O: ΔE +62 ± 9 kJ/mol

* * *

From C#CCCC(=O)SC.[C-]#N
- C#CCCC([O-])(C#N)SC: ΔE -17 ± 3 kJ/mol
- C#CC/C=C(\[O-])SC.C#N: ΔE +26 ± 3 kJ/mol
- CSC(=O)CC/[C-]=C\C#N: ΔE -3 ± 3 kJ/mol
- C#N.[CH-]=C=CCC(=O)SC: ΔE +94 ± 3 kJ/mol

* * *

From COC(=O)CC(=O)SC.O=N[O-]
- COC(=O)/C=C(/[O-])SC.O=NO: ΔE +9 ± 4 kJ/mol
- COC(=O)CC(=O)[O-].CSN=O: ΔE -72 ± 4 kJ/mol
- CO/C([O-])=C/C(=O)ON=O.CS: ΔE +38 ± 4 kJ/mol
- CON=O.CSC(=O)CC(=O)[O-]: ΔE -4 ± 4 kJ/mol
- COC(=O)CC(=O)[S-].CON=O: ΔE +9 ± 4 kJ/mol
- COC(=O)C(=O)CON=O.C[S-]: ΔE +108 ± 4 kJ/mol